Isomers by computed energy, kJ/mol (electronic energies, gas phase; best shapes found; machine-learned potential, ±2 kJ/mol)

C/N=C/C(O)CSN  0
C/N=C/OCCSN  2
CNC(C=O)CSN  3
C/N=C\C(O)CSN  20
CNC(O)/C=C/SN  20
CN/C=C(/O)CSN  21
CN[C@H]1O[C@@H]1CSN  63

CC(=O)/C=C(\CCl)CCS  0
C/C(O)=C/C(=C\Cl)CCS  30
C/C(O)=C/C(=C/Cl)CCS  32

C/C(=C(/Cl)[C@H](Cl)CN)[C@H]1CP1  0
CC(/C(Cl)=C\CN)=C(\P)CCl  18
C=C(P)/C(C)=C(\Cl)C(Cl)CN  23

C[C@H]1COC[C@@H]1BN  0
COC/C=C/CBN  74
C=CC(BN)COC  85